[1,3] hydrogen shift, calculated barrier and reaction energy (electronic energies, gas phase; closed-shell steps only; ±2 kJ/mol)

(barrier, reaction energy; kJ/mol)
CC(C)/C(CS)=C(/N)O>>CC(C)C(CS)C(N)=O  192  -93
C=C=C=C(N)CCC>>C=C=[C-]/C([NH3+])=C/CC  325  +235
N=CC(=O)CC=O>>N=C/C(O)=C\C=O  260  -8
O=C1CCC(=C=S)S1>>O=C1CC=C(C=S)S1  297  -33
C=C=NC(C)(CC)C(=N)O>>C=C=NC(C)(CC)C(N)=O  147  -63
CCC(C)/C=N/C#N>>CC/C(C)=C\NC#N  311  +11
CC(C)/N=C1\CCC1C>>CC1=C(NC(C)C)CC1  351  +23
C/C=C(/C)C(=O)NO>>C/C=C(C)\C(O)=N/O  189  +27
C=C/C(CN)=N/C>>C=C=C(CN)NC  275  +59
CC(C)C(O)C(=O)Cl>>CC(C)/C(O)=C(\O)Cl  341  +76
C/C=N/C1=NOCC1C>>C=CNC1=NOCC1C  289  +13
CCO/C(C)=N\C(C)SC>>C=C(NC(C)SC)OCC  273  +30
CB1CC(O)=C(Cl)C1>>CB1CC(=O)C(Cl)C1  295  -22
OC1=N[C@@H]2C=N[C@H]1C2>>O=C1N[C@@H]2C=N[C@H]1C2  183  -48
C=C(CC)O/C(C)=C(/O)NC>>C=C(CC)OC(C)C(=O)NC  178  -117
[BH3-][o+]1cccc1F>>B[O+]1[CH-]C=CC1F  195  +118
NC(=S)C#CF>>N=C(S)C#CF  163  +45
CC1=COC(C(C)C)C1=O>>Cc1coc(C(C)C)c1O  319  +29
CC1=COC(C)=C(S)N1C>>CC1=COC(C)=C([S-])[NH+]1C  121  +55
CNC1N=C(C)CO1>>C=C1COC(NC)N1  319  +48
CC(=N)CCC(C)C>>C=C(N)CCC(C)C  279  +15
N#C/C=C1\CCCC(Cl)C1>>N#CCC1=CC(Cl)CCC1  367  +14
CO/C(N)=C(\C)C(C)=O>>C=C(O)/C(C)=C(\N)OC  268  +78
CCC1(S)C=C(C)BCS1>>CCC1([S-])C=C(C)BC[SH+]1  198  +143
N=CO[C@@H](F)[C@H]1CC1=O>>N=CO[C@@H](F)[C@H]1C=C1O  359  +80